[1,2] hydrogen shift, calculated barrier and reaction energy (electronic energies, gas phase; closed-shell steps only; from a machine-learned potential)

barrier, reaction energy in kJ/mol
C=NC1=CCN1 → C=N[C-]1CC=[NH+]1: 231 ± 2, +115 ± 2
CN(C)CC(=S)c1ccc(C(F)(F)F)cc1 → C[NH+](C)/C=C(\[S-])c1ccc(C(F)(F)F)cc1: 251 ± 5, +22 ± 5
C/N=C1\CCC(Cl)=C1F → C=[NH+][C-]1CCC(Cl)=C1F: 293 ± 3, +121 ± 3
O=C=C=C1C=C[C]N1 → O=C=C=C1C=CC=N1: 200 ± 2, -132 ± 3
C[C@@H]1CN(C)[C@@H](C)N1C → [CH2-][NH+]1CC(C)N(C)C1C: 339 ± 3, +230 ± 3
CC1=NC=NC(C)=C(C)C1 → CC1=N[C]NC(C)=C(C)C1: 333 ± 3, +148 ± 3